Calculated reactions, lowest barriers found (gas phase, electronic energies; products apart; closed-shell steps only; machine-learned potential)

**CC1(C)C[C@@](C)(N)[C@@]1(S)Cl**
* CC(N)CC(C)(C)C(=S)Cl, barrier 2.46 ± 0.03 eV; reaction energy -0.11 ± 0.03 eV
* CC(C)CC(C)(N)C(=S)Cl, barrier 2.86 ± 0.03 eV; reaction energy -0.14 ± 0.03 eV
* CC1(C)CC(C)(N)C1=S.Cl, barrier 3.13 ± 0.03 eV; reaction energy 0.44 ± 0.03 eV  (loss of hydrogen chloride)

* * *

**C/C=C/[C@@]1(P(C)C)N[C@H]1O**
* CC/C=C(/NC=O)P(C)C, barrier 1.99 ± 0.03 eV; reaction energy -1.31 ± 0.03 eV
* C/C=C/C(N)(C=O)P(C)C, barrier 2.33 ± 0.09 eV; reaction energy -0.76 ± 0.03 eV
* CC(O)/C=C(\C=N)P(C)C, barrier 2.64 ± 0.03 eV; reaction energy -0.53 ± 0.03 eV
* C/C=C/C1(P(C)C)C=N1.O, barrier 2.75 ± 0.03 eV; reaction energy 0.94 ± 0.03 eV  (loss of water)
* C=C/C=C(/C(N)O)P(C)C, barrier 3.72 ± 0.03 eV; reaction energy -0.54 ± 0.03 eV

* * *

**CC/C(C#N)=N\C#N**
* C/C=C(/C#N)N=C=N, barrier 2.66 ± 0.03 eV; reaction energy 0.04 ± 0.02 eV  ([1,5] hydrogen shift)

* * *

**CCC1=C=C(C)C(C)CO1**
* C/C=C(/C)C#CCC.C=O, barrier 1.55 ± 0.02 eV; reaction energy 0.29 ± 0.02 eV  (retro-[4+2] cycloaddition)
* C=CC.CC#CC(=O)CC, barrier 1.65 ± 0.02 eV; reaction energy 0.04 ± 0.02 eV  (retro-[4+2] cycloaddition)
* C=CCOC(C#CC)CC, barrier 2.30 ± 0.02 eV; reaction energy 0.10 ± 0.02 eV
* CCC1=C2[C@@H](C)[C@]2(C)CO1, barrier 2.87 ± 0.02 eV; reaction energy 0.31 ± 0.02 eV

* * *

**C/C(=C\OCON)C[SiH3]**
* C/C(=C\OC[NH2+][O-])C[SiH3], barrier 2.77 ± 0.09 eV; reaction energy 0.88 ± 0.03 eV  ([1,2] shift of a group)
* C[C@@H](C[SiH3])[C@@H]1NOCO1, barrier 2.99 ± 0.03 eV; reaction energy -0.53 ± 0.03 eV
* CC1(C[SiH3])[CH-][OH+]CON1, barrier 3.65 ± 0.03 eV; reaction energy 3.01 ± 0.03 eV

* * *

**CCOC1=CNC(Cl)C1**
* CCOc1cc[nH]c1.Cl, barrier 0.98 ± 0.03 eV; reaction energy 0.01 ± 0.03 eV  (loss of hydrogen chloride)
* CCOC1=CN=CC1.Cl, barrier 1.00 ± 0.03 eV; reaction energy 0.50 ± 0.03 eV  (loss of hydrogen chloride)
* C=C.O=C1CNC(Cl)C1, barrier 2.05 ± 0.03 eV; reaction energy 0.29 ± 0.03 eV  (loss of ethylene)
* CCOC1C=[NH+][C-](Cl)C1, barrier 2.83 ± 0.03 eV; reaction energy 1.56 ± 0.03 eV  (hydrogen shift)
* CCOC1(Cl)CC=NC1, barrier 3.26 ± 0.03 eV; reaction energy -0.19 ± 0.03 eV